Computed reactions and their energies (gas phase, no zero-point energy; relative to separate molecules; machine-learned potential, ±3 kJ/mol)

CSC(N)P.OC=C=C(Cl)Cl

| product | reaction energy (kJ/mol) |
|---|---|
| CS[C@H](N)P[C@H](O)C=C(Cl)Cl | -176 |